Isomers by computed energy, kJ/mol (gas phase, electronic energies; best shapes found; from a machine-learned potential)

isomer,energy
C=C1C=N[C@]2(Br)[C@H](F)[C@]2(C)C1,0
C=C1C=N[C@]2(Br)[C@@H](F)[C@]2(C)C1,1 ± 3
C=C(F)/C=N\C(Br)=C/C(=C)C,48 ± 3
C=C=C/N=C(/Br)C(F)C(=C)C,111 ± 3

isomer,energy
CN(C#N)PO,0
CN=C=NPO,19 ± 2
CN(C#[NH+])P[O-],119 ± 2
C/[N+]([C-]=N)=P/O,211 ± 9
C/[N+]([C-]=N)=P\O,216 ± 9

isomer,energy
C/C=C1/CC2SS2=N1,0
C[C@H]1S[C@]12CC=S=N2,34 ± 2
C[C@H]1S[C@@H]2CC1=NS2,54 ± 2

isomer,energy
CC1C=CC(=O)P(C)CC1,0
C=CP(C)C(=O)C/C=C/C,86 ± 3
C=CP(C)/C(O)=C/C=C/C,110 ± 3
C=C[C@H]1C[C@@]1(O)P(C)C=C,167 ± 3

isomer,energy
OCC#CC1CCCS[SiH2]1,0
OCC#CC1([SiH3])CCCS1,102 ± 3
OCC=C=C([SiH3])CCC=S,156 ± 3

isomer,energy
CCC1CCNC(=O)C1,0
CCC1CCN=C(O)C1,40 ± 3
CCC(C)CCN=C=O,58 ± 3
CCC1C=C(O)NCC1,93 ± 3
C=CC(CC)CC(=N)O,111 ± 3
C=NC(=O)CC(C)CC,116 ± 3
CCC(CC=N)CC=O,140 ± 3
CCC1C=C([O-])[NH2+]CC1,179 ± 3